Lowest calculated barriers found (electronic energies, gas phase; relative to separate molecules; products apart, ions in contact; closed-shell steps only; from a machine-learned potential)

C[C@@]1(S)C(=N)[C@@]1(O)C=C=C=N
* CC(=S)C(=N)/C(O)=C/C=C=N, ΔE -201 ± 3 kJ/mol   barrier 92 ± 3 kJ/mol
* CC1(S)C(=N)C(=C=N)C=C1O, ΔE -264 ± 3 kJ/mol   barrier 138 ± 9 kJ/mol
* C#CC#N.C/C(S)=C(/O)C=N, ΔE -131 ± 3 kJ/mol   barrier 225 ± 3 kJ/mol
* C[C@@](S)(C=N)[C@]1(O)C=C1C#N, ΔE -147 ± 3 kJ/mol   barrier 253 ± 3 kJ/mol
* C[C@H](S)[C@@](O)(C#N)C=C=C=N, ΔE -157 ± 3 kJ/mol   barrier 329 ± 4 kJ/mol

* * *

C[BH2-]O[N+](=O)C1C=CCC1
* CBO[NH+]([O-])C1C=CCC1, ΔE -100 ± 3 kJ/mol   barrier 98 ± 3 kJ/mol

* * *

NO.O=S(=O)(Cl)COc1ccccc1
* NOS(=O)(O)(Cl)COc1ccccc1, ΔE 109 ± 4 kJ/mol   barrier 160 ± 4 kJ/mol
* O=S(O)(Cl)(COc1ccccc1)NO, ΔE 136 ± 4 kJ/mol   barrier 198 ± 4 kJ/mol

* * *

CN(C)C(=O)C[Si](C)(C)C
* C=C(O[Si](C)(C)C)N(C)C, ΔE 0 ± 3 kJ/mol   barrier 119 ± 3 kJ/mol
* CN(C)/C(O)=C/[Si](C)(C)C, ΔE 89 ± 3 kJ/mol   barrier 240 ± 3 kJ/mol
* C.CN1C[Si](C)(C)CC1=O, ΔE 24 ± 3 kJ/mol   barrier 366 ± 3 kJ/mol

* * *

CNC.O=S(=O)(Cl)CC(F)(F)F
* C[NH+](C)S(=O)([O-])=CC(F)(F)F.Cl, ΔE 59 ± 4 kJ/mol   barrier 104 ± 4 kJ/mol
* CN(C)S(=O)(O)(Cl)CC(F)(F)F, ΔE 171 ± 4 kJ/mol   barrier 197 ± 4 kJ/mol
* C[N+](C)=S(=O)(O)CC(F)(F)F.[Cl-], ΔE 100 ± 4 kJ/mol   barrier 200 ± 4 kJ/mol

* * *

C#N.O=S(=O)(Cl)CB(O)O
* C=S(=O)(Cl)O/C=N\B(O)O, ΔE 143 ± 3 kJ/mol   barrier 167 ± 3 kJ/mol
* N=COS(=O)(Cl)=CB(O)O, ΔE 162 ± 3 kJ/mol   barrier 213 ± 3 kJ/mol
* N=COB(O)CS(=O)(=O)Cl, ΔE -26 ± 3 kJ/mol   barrier 257 ± 3 kJ/mol
* O=S1(O)(Cl)CB(O)OC=N1, ΔE 193 ± 3 kJ/mol   barrier 293 ± 3 kJ/mol

* * *

C=C(C)CS(=O)(=O)Cl.NN
* CC(CNN)CS(=O)(=O)Cl, ΔE -71 ± 3 kJ/mol   barrier 189 ± 3 kJ/mol
* CC(C)(CS(=O)(=O)Cl)NN, ΔE -91 ± 3 kJ/mol   barrier 204 ± 3 kJ/mol

* * *

CC#CCC(=O)N(C)CC(C)(C)C
* Cc1ccc(N(C)CC(C)(C)C)o1, ΔE -59 ± 4 kJ/mol   barrier 290 ± 4 kJ/mol
* CC1=C=CC(N(C)CC(C)(C)C)O1, ΔE 221 ± 4 kJ/mol   barrier 334 ± 4 kJ/mol

* * *

CN(CB(O)O)C(=O)CCF
* CN(CB(O)O)/C(O)=C/CF, ΔE 101 ± 3 kJ/mol   barrier 259 ± 3 kJ/mol
* C[NH+](CB(O)O)/C([O-])=C/CF, ΔE 133 ± 3 kJ/mol   barrier 294 ± 3 kJ/mol
* CN1[C@@H](B(O)O)[C@@]1(O)CCF, ΔE 129 ± 3 kJ/mol   barrier 314 ± 3 kJ/mol
* CN=C=O.OB(O)CCCF, ΔE 72 ± 3 kJ/mol   barrier 453 ± 3 kJ/mol

* * *

C1NCO1.CC(=O)NPO
* CC(=O)N1COC1.NPO, ΔE 1 ± 3 kJ/mol   barrier 208 ± 3 kJ/mol

* * *

O=C1NN2CN12
* N=NCN=C=O, ΔE -179 ± 2 kJ/mol   barrier 52 ± 9 kJ/mol
* C1N=N1.N=C=O, ΔE -87 ± 2 kJ/mol   barrier 145 ± 2 kJ/mol
* OC1=NN2CN12, ΔE 67 ± 2 kJ/mol   barrier 286 ± 2 kJ/mol

* * *

CC#CC1=CCCS1(=O)=O
* CC#CC1=S(=O)(O)CC=C1, ΔE 177 ± 3 kJ/mol   barrier 256 ± 3 kJ/mol
* CC#CC1=CCC=S1(=O)O, ΔE 183 ± 3 kJ/mol   barrier 270 ± 3 kJ/mol
* C=C=C=C1CCCS1(=O)=O, ΔE 60 ± 3 kJ/mol   barrier 323 ± 3 kJ/mol
* CC#C[C@@]12CC[C@@H]1S2(=O)=O, ΔE 169 ± 3 kJ/mol   barrier 388 ± 9 kJ/mol